Computed barriers and reaction energies (electronic energies, gas phase; reactants and products apart; machine-learned potential)

CC(C)/[CH:1]=[CH:2]\O.c1n[cH:3]c[nH:4]1 → CC(C)[CH2:1][C@@H:2](O)[C@H:3]1C=[N:4]C=N1 (addition): broken N4-H5; formed C1-H5, C2-C3; Ea = 182 ± 3 kJ/mol; ΔE = -31 ± 3 kJ/mol

CC(C)/[CH:1]=[CH:2]\O.c1c[nH:3]cn1 → CC(C)[CH:1]([CH2:2]O)[n:3]1ccnc1 (addition): broken N3-H4; formed C1-N3, C2-H4; Ea = 283 ± 3 kJ/mol; ΔE = -77 ± 3 kJ/mol

C[B:1](C)[C:2](C)(N)C=[NH:3] → C[B:1](C)[NH:3]/C=[C:2](/C)N ([1,3] shift of a group): broken B1-C2; formed B1-N3; Ea = 84 ± 2 kJ/mol; ΔE = -149 ± 2 kJ/mol

C[B:1](C)[C:2](C)(C=N)[NH2:3] → C[BH-:1](C)/[NH+:3]=[C:2](\C)C=N (rearrangement): broken B1-C2, N3-H4; formed B1-N3, B1-H4; Ea = 202 ± 2 kJ/mol; ΔE = 5 ± 2 kJ/mol

O/[CH:1]=C/c1occ[cH:2]1 → O[C@@H:1]1C=C2OC=C[C@H:2]21 (ring closure (ring of 4)): formed C1-C2; Ea = 224 ± 1 kJ/mol; ΔE = 185 ± 1 kJ/mol

c1coc(/[CH:1]=[CH:2]/[OH:3])c1 → [OH2:3].c1coc([C:1]#[CH:2])c1 (loss of water): broken C1-H4, C2-O3; formed O3-H4; Ea = 338 ± 1 kJ/mol; ΔE = 128 ± 1 kJ/mol

O/C=C/c1c[cH:1][cH:2][o:3]1 → O/C=C/C(C=[C:1]=[CH2:2])=[O:3] (rearrangement): broken C1-H4, C2-O3; formed C2-H4; Ea = 377 ± 1 kJ/mol; ΔE = 104 ± 2 kJ/mol